Calculated reactions, lowest barriers found (gas phase, electronic energies; products apart, ions in contact; closed-shell steps only; from a machine-learned potential)

From [OH2+]/N=C/CF
- C#[N+]CF.O: Ea = 49 ± 1 kJ/mol, reaction energy -197 ± 1 kJ/mol
- O.[NH+]#CCF: Ea = 88 ± 2 kJ/mol, reaction energy -244 ± 1 kJ/mol
- N=CC([OH2+])F: Ea = 112 ± 2 kJ/mol, reaction energy -109 ± 2 kJ/mol
- O/[NH+]=C/CF: Ea = 147 ± 1 kJ/mol, reaction energy -114 ± 2 kJ/mol

From CCCC(C)(CN)CNC
- C=N.CCCC(C)(C)CN: Ea = 373 ± 9 kJ/mol, reaction energy +63 ± 3 kJ/mol
- C=NC.CCCC(C)CN: Ea = 438 ± 3 kJ/mol, reaction energy +86 ± 3 kJ/mol

From CCCPC#CCN
- C=CC.NCC=C=P: Ea = 216 ± 2 kJ/mol, reaction energy +106 ± 2 kJ/mol
- CCCP=C=[C-]C[NH3+]: Ea = 217 ± 2 kJ/mol, reaction energy +194 ± 2 kJ/mol
- CCCP1=CC=1CN: Ea = 232 ± 9 kJ/mol, reaction energy +15 ± 2 kJ/mol
- CCCP=C=CCN: Ea = 273 ± 2 kJ/mol, reaction energy -4 ± 2 kJ/mol
- C#CPCCC.C=N: Ea = 334 ± 2 kJ/mol, reaction energy +106 ± 2 kJ/mol
- CCC.NC=C=C=P: Ea = 361 ± 2 kJ/mol, reaction energy +93 ± 2 kJ/mol
- CCCP/C=C1\CN1: Ea = 404 ± 2 kJ/mol, reaction energy +49 ± 2 kJ/mol

From C[C@]1(N)[C@H](C(=O)F)[C@@H]1Cl
- CC(N)(Cl)/C=C\C(=O)F: Ea = 108 ± 3 kJ/mol, reaction energy -34 ± 3 kJ/mol
- C=C(N)C(Cl)/C=C(\O)F: Ea = 114 ± 3 kJ/mol, reaction energy +40 ± 3 kJ/mol
- C=C(N)C(Cl)/C=C(/O)F: Ea = 242 ± 3 kJ/mol, reaction energy +46 ± 3 kJ/mol
- CC(=N)C(Cl)/C=C(/O)F: Ea = 248 ± 3 kJ/mol, reaction energy +34 ± 3 kJ/mol
- C[C@](N)(C=C=O)[C@H](F)Cl: Ea = 281 ± 3 kJ/mol, reaction energy +33 ± 3 kJ/mol
- C[C@]1(N)/C(=C(\O)F)[C@@H]1Cl: Ea = 329 ± 3 kJ/mol, reaction energy +143 ± 3 kJ/mol